Calculated start, saddle point and product (gas phase, no zero-point energy; ±0.2 kcal/mol)

CPN → C=P.N (loss of ammonia)

Start (Å)
P -0.393 -0.738 0.607
C -0.614 1.071 0.422
N 1.085 -0.938 -0.216
H -1.349 -1.096 -0.380
H -0.460 1.403 -0.604
H 0.096 1.580 1.070
H -1.623 1.341 0.732
H 1.117 -0.770 -1.210
H 1.585 -1.776 0.024

Saddle point (Å), 60.0 kcal/mol above the start
P 0.137 0.819 -0.885
C -1.102 0.612 0.348
N 1.118 -0.508 0.043
H -0.235 -0.120 -1.878
H -1.949 -0.029 0.121
H 0.148 -0.310 0.748
H -1.382 1.523 0.866
H 1.215 -1.421 -0.392
H 2.015 -0.205 0.408

Product (Å), 28.8 kcal/mol from the start
P -0.272 1.225 -0.891
C -1.758 1.347 -0.148
N 1.636 -1.189 0.227
H -0.546 0.093 -1.694
H -2.589 0.679 -0.322
H 1.022 -1.138 1.029
H -1.922 2.135 0.575
H 1.937 -2.150 0.147
H 2.456 -0.643 0.456

Changing bonds at start, saddle and product (Å; atoms numbered as listed): P1–N3 1.70, 1.89, 3.27; C2–H6 1.09, 1.60, 3.91; N3–H6 2.99, 1.22, 1.01